Calculated reactions, lowest barriers found (electronic energies, gas phase; reactants and products apart; closed-shell steps only; machine-learned potential)

# CCNCOC
  C=NCC.CO   barrier 59.6 ± 0.4 kcal/mol, energy change 15.8 ± 0.4 kcal/mol  (loss of methanol)
  C=O.CCNC   barrier 73.6 ± 0.4 kcal/mol, energy change 14.5 ± 0.4 kcal/mol  (loss of formaldehyde)
  C=N.CCOC   barrier 92.3 ± 0.4 kcal/mol, energy change 20.2 ± 0.4 kcal/mol
  C.CCNC=O   barrier 100.3 ± 0.5 kcal/mol, energy change -18.5 ± 0.4 kcal/mol  (loss of methane)

# OC1=C(Br)CCCS1
  O=C=C(Br)CCCS   barrier 56.9 ± 0.6 kcal/mol, energy change 20.3 ± 0.6 kcal/mol
  Br.O=C=C1CCCS1   barrier 58.2 ± 0.6 kcal/mol, energy change 21.4 ± 0.6 kcal/mol  (loss of hydrogen bromide)
  O=C1SCCCC1Br   barrier 58.9 ± 0.6 kcal/mol, energy change -10.7 ± 0.6 kcal/mol  ([1,3] hydrogen shift)
  C=CCC(Br)C(O)=S   barrier 72.1 ± 0.6 kcal/mol, energy change 9.5 ± 0.6 kcal/mol
  CC1CC(Br)=C(O)S1   barrier 84.3 ± 0.6 kcal/mol, energy change 1.4 ± 0.6 kcal/mol

# C1=NCC=NN=1
  C#N.C=NC#N   barrier 7.0 ± 0.4 kcal/mol, energy change -37.7 ± 0.4 kcal/mol  (retro-[4+2] cycloaddition)
  C=C/N=N\C#N   barrier 25.3 ± 0.5 kcal/mol, energy change -19.1 ± 0.4 kcal/mol  (ring opening)
  N#N.[C-]#[N+]C=C   barrier 57.8 ± 0.6 kcal/mol, energy change -65.3 ± 0.4 kcal/mol  (loss of nitrogen)
  c1cnncn1   barrier 61.9 ± 0.4 kcal/mol, energy change -54.7 ± 0.4 kcal/mol  ([1,5] hydrogen shift)

# C[C@]1(C(=O)CS)N[C@H]1C#CN
  C/C(NC=C=C=[NH2+])=C(/[O-])CS   barrier 39.0 ± 2.1 kcal/mol, energy change -1.4 ± 0.8 kcal/mol  (ring opening)
  C[C@]1(/C(O)=C/S)N[C@H]1C=C=N   barrier 51.7 ± 0.8 kcal/mol, energy change -4.6 ± 0.8 kcal/mol
  C[C@]1(C(=O)CS)N[C@H]1C=C=N   barrier 69.8 ± 0.8 kcal/mol, energy change -11.6 ± 0.8 kcal/mol
  C=S.C[C@]1(C=O)N[C@H]1C#CN   barrier 108.9 ± 0.8 kcal/mol, energy change 32.4 ± 0.8 kcal/mol

# CO/C(C)=C(\OC)C(C)Br
  Br.C=C(OC)/C(=C/C)OC   barrier 28.8 ± 0.7 kcal/mol, energy change 15.4 ± 0.7 kcal/mol  (loss of hydrogen bromide)
  CO/C(C)=C(/CCBr)OC   barrier 59.3 ± 0.7 kcal/mol, energy change 1.7 ± 0.7 kcal/mol
  CO.COC(C)=C=C(C)Br   barrier 76.1 ± 0.7 kcal/mol, energy change 25.2 ± 0.7 kcal/mol  (loss of methanol)

# CSB1OOC(=O)C(S)O1
  CSOB1OC(=O)C(S)O1   barrier 30.8 ± 0.7 kcal/mol, energy change -66.7 ± 0.7 kcal/mol
  CSB1OO[C@]2(O)S[C@@H]2O1   barrier 37.8 ± 0.7 kcal/mol, energy change 18.1 ± 0.7 kcal/mol
  CSB(O)OOC(=O)C=S   barrier 51.5 ± 0.7 kcal/mol, energy change 6.0 ± 0.7 kcal/mol
  CSB1OOC(O)=C(S)O1   barrier 71.7 ± 0.7 kcal/mol, energy change 19.1 ± 0.7 kcal/mol  ([1,3] hydrogen shift)
  CSB(OC=S)OOC=O   barrier 87.5 ± 0.7 kcal/mol, energy change 10.4 ± 0.7 kcal/mol

# C=CC[C@H](C)[C@@H](CC)OC
  C=CCC(C)/C=C/C.CO   barrier 70.2 ± 0.4 kcal/mol, energy change 16.1 ± 0.4 kcal/mol  (loss of methanol)

# CCO[C@]1(N)C=C[C@@H]1C
  C/C=C/C=C(/N)OCC   barrier 32.6 ± 0.6 kcal/mol, energy change -14.3 ± 0.6 kcal/mol  (ring opening)
  C/C=C\C=C(/N)OCC   barrier 38.8 ± 0.7 kcal/mol, energy change -16.5 ± 0.6 kcal/mol  (ring opening)
  CC1C=CC1=N.CCO   barrier 55.0 ± 0.6 kcal/mol, energy change 13.0 ± 0.6 kcal/mol  (loss of ethanol)
  C=CC(C)C(=N)OCC   barrier 55.8 ± 0.7 kcal/mol, energy change -22.3 ± 0.6 kcal/mol
  C=C.C[C@H]1C=C[C@@]1(N)O   barrier 72.2 ± 0.6 kcal/mol, energy change 16.8 ± 0.6 kcal/mol  (loss of ethylene)
  CCO[C@]12N[C@H]1C[C@@H]2C   barrier 82.2 ± 0.7 kcal/mol, energy change 9.9 ± 0.6 kcal/mol

# CO[C@]1(F)SNN[C@@]1(C)O
  COC(F)(SNN)C(C)=O   barrier 45.5 ± 0.7 kcal/mol, energy change 9.5 ± 0.7 kcal/mol
  COC1(C)SNNC1=O.F   barrier 59.4 ± 0.7 kcal/mol, energy change -0.5 ± 0.7 kcal/mol  (loss of hydrogen fluoride)
  CC1(O)NNSC1=O.CF   barrier 75.0 ± 0.7 kcal/mol, energy change 9.6 ± 0.7 kcal/mol  (loss of fluoromethane)

# C=C1CN=C(CF)S1
  FCC1=N[C@H]2C[C@H]2S1   barrier 69.7 ± 2.1 kcal/mol, energy change 7.0 ± 0.6 kcal/mol
  C=C1CN/C(=C/F)S1   barrier 71.1 ± 0.6 kcal/mol, energy change 13.6 ± 0.6 kcal/mol  ([1,3] hydrogen shift)
  N#CCF.S=C1CC1   barrier 73.0 ± 0.6 kcal/mol, energy change 47.2 ± 0.6 kcal/mol
  CC(=S)CN=C=CF   barrier 81.6 ± 0.6 kcal/mol, energy change 39.4 ± 0.6 kcal/mol
  C=c1cnc(=C)s1.F   barrier 88.9 ± 0.6 kcal/mol, energy change 4.8 ± 0.6 kcal/mol  (loss of hydrogen fluoride)
  FCC1=NCC=CS1   barrier 107.1 ± 0.6 kcal/mol, energy change 1.4 ± 0.6 kcal/mol

# CNPC(CO)=C(C)C
  C=C(C)/C(CO)=P/NC.[H][H]   barrier 52.8 ± 0.6 kcal/mol, energy change 28.3 ± 0.6 kcal/mol  (loss of hydrogen)

# CCOC1=NC1.CNC#CO
  CCOC1(C(=C=O)NC)CN1   barrier 1.7 ± 0.8 kcal/mol, energy change -57.7 ± 0.8 kcal/mol  (addition)
  CCOC1(C(O)=C=NC)CN1   barrier 10.2 ± 0.8 kcal/mol, energy change -47.5 ± 0.8 kcal/mol  (addition)